Calculated reaction path (electronic energies, gas phase; machine-learned potential, ±3 kJ/mol)

C/C(=N\c1c[nH]cc1C)ON → CC1=C(/N=C(\C)ON)CN=C1 ([1,5] hydrogen shift)

22
reactant, positions in Å
C 0.950 -0.972 -1.809
C 0.555 -1.563 -0.492
N 0.279 -0.967 0.593
C 0.327 0.442 0.609
C 1.423 1.229 0.872
N 1.002 2.535 0.847
C -0.337 2.584 0.575
C -0.798 1.297 0.425
C -2.194 0.854 0.134
O 0.547 -2.913 -0.563
N 0.229 -3.581 0.671
H 0.712 -1.663 -2.611
H 0.441 -0.022 -1.956
H 2.023 -0.784 -1.818
H 2.441 0.961 1.089
H 1.586 3.330 1.018
H -0.862 3.521 0.514
H -2.856 1.711 0.025
H -2.580 0.227 0.938
H -2.247 0.271 -0.785
H -0.773 -3.737 0.595
H 0.315 -2.844 1.375

22
transition state, 196 kJ/mol above the reactant
C 0.998 -0.748 -1.850
C 0.599 -1.457 -0.595
N 0.272 -0.958 0.525
C 0.269 0.436 0.675
C 1.366 1.241 1.014
N 0.914 2.615 1.184
C -0.398 2.563 0.862
C -0.850 1.271 0.594
C -2.240 0.846 0.253
O 0.656 -2.793 -0.766
N 0.353 -3.574 0.402
H 0.786 -1.375 -2.712
H 0.467 0.196 -1.930
H 2.066 -0.539 -1.829
H 2.316 0.949 1.431
H 1.598 2.212 0.198
H -0.969 3.476 0.802
H -2.893 1.709 0.137
H -2.654 0.208 1.034
H -2.264 0.276 -0.677
H -0.649 -3.729 0.324
H 0.445 -2.911 1.173

22
product, +39 kJ/mol relative to the reactant
C 0.255 -0.451 -2.065
C 0.543 -1.261 -0.844
N 0.643 -0.887 0.367
C 0.389 0.425 0.745
C 1.385 1.225 1.528
N 0.741 2.500 1.826
C -0.439 2.419 1.317
C -0.740 1.161 0.632
C -2.039 0.795 -0.000
O 0.756 -2.549 -1.182
N 1.082 -3.425 -0.087
H -0.755 -0.661 -2.415
H 0.339 0.608 -1.845
H 0.948 -0.730 -2.854
H 1.657 0.726 2.460
H 2.310 1.398 0.973
H -1.139 3.243 1.407
H -2.163 1.275 -0.974
H -2.878 1.103 0.622
H -2.105 -0.282 -0.150
H 0.208 -3.919 0.075
H 1.188 -2.794 0.709

Changing bonds at start, saddle and product (Å; atoms numbered as listed): N6–H16 1.00, 1.26, 2.10; C5–H16 2.11, 1.29, 1.09


O=[N+]([O-])[C@@H]1O[C@H]1C(F)F → O=CC(ON=O)C(F)F

12
reactant, positions in Å
C -0.412 -0.400 0.305
O -0.854 -0.501 -1.046
C 0.044 0.512 -0.734
C 0.483 -1.505 0.791
F 1.024 -1.118 1.970
F 1.489 -1.720 -0.084
N -0.534 1.884 -0.723
O -1.706 2.003 -0.422
O 0.245 2.780 -1.004
H -1.161 -0.054 1.006
H 1.026 0.507 -1.180
H -0.048 -2.444 0.939

12
transition state, 217 kJ/mol above the reactant
C -0.175 -0.137 0.484
O -1.765 -0.874 -0.691
C -0.724 -0.148 -0.864
C 1.001 -0.977 0.876
F 1.488 -0.540 2.054
F 1.973 -0.876 -0.053
N -0.750 1.538 -0.901
O -1.323 2.314 -1.605
O 0.083 1.863 -0.005
H -0.870 0.137 1.263
H -0.054 -0.328 -1.713
H 0.714 -2.027 0.971

12
product, -82 kJ/mol relative to the reactant
C -0.330 -0.072 -0.042
O -0.762 -2.333 -0.670
C -0.612 -1.194 -1.027
C 0.646 -0.527 1.029
F 0.792 0.460 1.943
F 1.858 -0.754 0.476
N -0.493 2.256 -0.267
O -0.044 3.192 -0.780
O 0.178 1.041 -0.742
H -1.269 0.198 0.452
H -0.679 -0.886 -2.081
H 0.311 -1.433 1.527

Bond lengths, start to saddle to product (Å; atoms in order): C1–O2 1.43, 2.11, 2.39; C3–N7 1.49, 1.69, 3.54; C1–O9 3.50, 2.07, 1.41


FC(F)(F)[C@@H]1O[C@H]1c1ccccc1 → O=C(Cc1ccccc1)C(F)(F)F

20
reactant, positions in Å
C -0.360 1.120 -0.235
O 0.145 2.082 0.702
C -1.067 1.425 1.011
C 0.402 -0.144 -0.388
C 1.287 -0.570 0.600
C 1.970 -1.770 0.450
C 1.772 -2.551 -0.684
C 0.896 -2.124 -1.675
C 0.215 -0.921 -1.528
C -2.291 2.295 1.015
F -2.338 3.112 -0.034
F -3.390 1.533 0.996
F -2.343 3.045 2.119
H -0.745 1.562 -1.146
H -1.035 0.718 1.832
H 1.451 0.052 1.471
H 2.659 -2.094 1.217
H 2.306 -3.484 -0.799
H 0.743 -2.724 -2.560
H -0.466 -0.585 -2.301

20
transition state, 245 kJ/mol above the reactant
C -0.697 0.805 -0.250
O 0.459 2.327 1.300
C -0.697 1.675 0.971
C 0.145 -0.309 -0.411
C 1.098 -0.703 0.563
C 1.853 -1.847 0.383
C 1.710 -2.623 -0.769
C 0.795 -2.237 -1.751
C 0.026 -1.105 -1.580
C -1.897 2.621 1.007
F -1.846 3.512 0.014
F -3.034 1.931 0.874
F -1.954 3.287 2.154
H -1.436 1.015 -1.010
H -0.830 1.027 1.863
H 1.244 -0.102 1.448
H 2.566 -2.138 1.142
H 2.304 -3.514 -0.899
H 0.685 -2.830 -2.648
H -0.690 -0.812 -2.337

20
product, -73 kJ/mol relative to the reactant
C -1.152 0.414 0.233
O 0.497 2.133 0.671
C -0.648 1.811 0.519
C -0.051 -0.559 -0.067
C 0.645 -1.182 0.967
C 1.683 -2.061 0.688
C 2.037 -2.325 -0.632
C 1.348 -1.706 -1.668
C 0.309 -0.827 -1.385
C -1.758 2.885 0.606
F -2.299 3.066 -0.605
F -2.733 2.481 1.428
F -1.299 4.043 1.038
H -1.864 0.479 -0.593
H -1.732 0.105 1.106
H 0.374 -0.975 1.994
H 2.215 -2.539 1.498
H 2.845 -3.009 -0.849
H 1.617 -1.908 -2.695
H -0.227 -0.347 -2.194

Bond lengths, start to saddle to product (Å; atoms in order): C1–O2 1.43, 2.46, 2.42; C3–H15 1.08, 1.11, 2.11; C1–H15 2.21, 2.13, 1.09